Computed reactions, easiest found (electronic energies, gas phase; products apart, ions in contact; closed-shell steps only)

reaction, barrier, reaction energy (kcal/mol)
CCC(C)SCON >> C/C=C/C.NOCS  67.5 ± 0.7  22.1 ± 0.6
CCC(C)SCON >> C=CCC.NOCS  73.1 ± 0.6  24.6 ± 0.6
CCC(C)SCON >> CCC(C)SC.N=O  110.2 ± 0.6  25.2 ± 0.6
C=NCC/C=C/C >> C=CC(C)CN=C  31.5 ± 0.5  1.2 ± 0.5
C=NCC/C=C/C >> C=C=CC.C=NC  67.9 ± 0.5  36.1 ± 0.5
C=NCC/C=C/C >> C=NC[C@H]1C[C@@H]1C  68.1 ± 0.5  6.4 ± 0.5
CO/C(O)=C1\CC1(C)C >> CC1(C)CC1=C=O.CO  45.3 ± 0.4  13.3 ± 0.4
CO/C(O)=C1\CC1(C)C >> COC(=O)C1CC1(C)C  49.0 ± 0.5  -38.8 ± 0.4
CO/C(O)=C1\CC1(C)C >> CC1(C)CC1(C)C(=O)O  62.3 ± 0.4  -48.5 ± 0.4
CCC(O)(C/C=N\C)SN >> C=CNC.CCC(=O)SN  43.8 ± 0.7  4.8 ± 0.7
CCC(O)(C/C=N\C)SN >> C/C=C(/C/C=N\C)SN.O  77.0 ± 0.7  15.6 ± 0.7
COCO[N+](=O)/C=C/SC >> COCO[N+]1=CC(SC)O1  27.4 ± 0.7  25.1 ± 0.7
COCO[N+](=O)/C=C/SC >> C=C=[S+]C.COCON=O  65.3 ± 0.7  24.6 ± 0.7
COCOCC[OH+][BH-](C)C >> CB(C)O.CCOCOC  62.5 ± 0.7  -45.6 ± 0.7
COCOCC[OH+][BH-](C)C >> CCOB(C)C.COCO  67.3 ± 0.7  -42.7 ± 0.7
C=C1OC2=CC1SC2 >> C=C1C=CC2(CS2)O1  6.6 ± 2.1  -60.3 ± 0.6
CP1=[O+]OC=1[S-] >> CP1(=O)SC1=O  6.4 ± 0.5  -82.1 ± 0.4
CP1=[O+]OC=1[S-] >> C=PC(=S)OO  55.8 ± 0.4  22.3 ± 0.4